Reactions found by calculation (gas phase, electronic energies; ±0.03 eV)

N#CC/[CH:2]=C/C(C=O)=[CH2:1] → N#CC[CH:2]1C=C(C=O)[CH2:1]1 (ring closure (ring of 4)): formed C1–C2; Ea = 1.99 eV, energy change +0.46 eV